Computed activation energies (gas phase, no zero-point energy; relative to separate molecules; ±0.8 kcal/mol)

reactant: C1NN2CC12.S=CC12C=C1O2
product: [S-]/C=C1\C=C(C2CN=[NH+]C2)O1
barrier: 2.8 kcal/mol